Ring opening: 9 computed examples (gas phase, electronic energies; closed-shell steps only)

barrier, reaction energy in kcal/mol
S=NC1=[NH+]CC=C1[N-]Br>>C=C/C(=N/Br)C(=N)N=S  42 ± 2  +3 ± 2
CCCC1=C2C(=S)NN2N1>>CCCC1=[NH+]N=C1C(=N)[S-]  23 ± 2  +3 ± 2
C=C1SC2=NC(=O)C2SN1N>>C=C(N=[NH2+])SC1=NC(=O)C1[S-]  29 ± 2  +28 ± 2
ClC1N=CS1>>S=C/N=C/Cl  16 ± 1  -4 ± 1
CCC1(CC)NC=C1F>>CCC(CC)=C(F)C=N  31 ± 1  -20 ± 1
CC(C)[C@H]1C(=O)N2C[C@H]12>>CC(C)/C=C(/[O-])[N+]1=CC1  70 ± 2  +68 ± 2
NC1(F)NC=C1O>>N=C/C(O)=C(/N)F  25 ± 1  -23 ± 1
CCC(Cl)C1=C(C)CO1>>C=C(C)C(=O)C(Cl)CC  30 ± 1  -25 ± 1
CC1=CSC1/C(=C\Cl)N=S>>C/C(C=S)=C\C(=C/Cl)N=S  24 ± 2  -3 ± 2